Easiest calculated reactions found for C=CCF, by partner (electronic energies, gas phase; reactants and products apart; closed-shell steps only; from a machine-learned potential)

| partner | products | barrier (kcal/mol) | reaction energy (kcal/mol) |
|---|---|---|---|
| hydrogen chloride | CC(Cl)CF | 39.1 ± 0.4 | -22.0 ± 0.3 |
| 1-methoxybutadiene | CO[C@H]1C=CC[C@@H](CF)C1 | 22.7 ± 0.7 | -40.9 ± 0.7 |
| formonitrile oxide | FCC1CC=NO1 | 11.2 ± 0.6 | -47.4 ± 0.5 |
| phosphaethene | CPC/C=C\F | 19.3 ± 0.4 | -31.5 ± 0.4 |
| hydroxylamine | ONCCCF | 47.4 ± 0.5 | -22.5 ± 0.4 |
| trimethylphosphine | CP(C)CCCCF | 88.4 ± 0.6 | -23.4 ± 0.6 |
| methylamine | CNCCCF | 43.9 ± 0.4 | -19.9 ± 0.4 |
| performic acid | FCC1CO1.O=CO | 19.6 ± 0.6 | -49.0 ± 0.6 |
| 1,3-butadiene | FCC1CC=CCC1 | 21.7 ± 0.6 | -45.4 ± 0.6 |